Calculated relative energies of isomers, eV (gas phase, electronic energies; best shapes found; ±0.03 eV)

NC1C=NC(=C=C(F)F)C1 < CC(=N)/C=N/C=C=C(F)F < C/C(N)=C\N=C=C=C(F)F < CC(=N)CN=C=C=C(F)F < C=C(N)/C=N\C=C=C(F)F < CC(N)=C=N[C]C=C(F)F < C[C@]1(N)C(=C(F)F)C2=N[C@@H]21
0.00, 0.42, 0.45, 0.58, 0.70, 1.41, 2.85

CSN1CCBS[C@H]1[C@@H](C)N < CSN1CC2[BH2-][S+]2C1C(C)N < CS/[N+](=C\[C@H](C)N)C[C@H]1[BH2-]S1
0.00, 1.09, 2.29

CC(C)[C@H]1C[C@@H](C)C(=N)S1 < CC(C)[C@H](S)C[C@@H](C)C#N < CC(C)/C=C/C(C)C(N)=S
0.00, 0.36, 0.57

CC1=C[C@@H](C)C[C@]1(C)F < CC1=C(C)[C@H](F)[C@@H](C)C1 < C[C@@H]1[C@H](F)[C@@H]2C[C@@]1(C)C2
0.00, 0.04, 0.66

N=C1CCC(N)=N1 < N=C1CCC(=N)N1 < N#CCCC(=N)N < CC/C(N)=N\C#N < NC1=CCC(N)=N1 < N=C1CC=C(N)N1 < CCC(=N)N=C=N
0.00, 0.01, 0.29, 0.34, 0.35, 0.53, 1.01

CC1CCC(=O)N(C)C1 < C=C(C)CC/C(O)=N/C < C/N=C/C(C)CCC=O
0.00, 1.25, 1.38

C=C(C)/N=C(/CC)NC < C=C(C/C(C)=N/C)NC < C=C(C)N(C)C(=C)NC < C=C(C)[NH+](C)C(=C)[N-]C
0.00, 0.37, 0.70, 2.35

C/C=C(\F)CC(=O)S < C/C=C(\F)CC(O)=S < C=C[C@]1(F)C[C@]1(O)S
0.00, 0.09, 1.39

CC1(CS)CCOC1=S < C[C@]12CCO[C@@]1(S)SC2 ≈ CC1(CCO)CSC1=S < C=CC(C)(CS)C(O)=S < CC(C=S)(CS)CC=O
0.00, 0.43, 0.43, 0.54, 0.81

CC[C@H](S)C[C@@H]1CCPO1 < CCC(S)CC(=O)CCP < CCC(S)C/C(O)=C/CP < CCC(S)/C=C(/O)CCP
0.00, 0.63, 1.04, 1.15